Computed activation energies (gas phase, electronic energies; relative to separate molecules; ±0.8 kcal/mol)

Reactant: N#C/C=C\C1CO1.c1cc[nH]c1
Product: C1=C[C@@H]([C@@H]2CO2)[C@@H]2NC=C[C@@H]2N=1
Barrier: 44.8 kcal/mol

Reactant: N#C/C=C\C1CO1.c1cc[nH]c1
Product: C(=C=N[C@@H]1C=CNC1)=C[C@H]1CO1
Barrier: 62.6 kcal/mol

* * *

Reactant: C=CC=C.CS(=O)/C=C/C#N
Product: CS(=O)C1CC=CCC1C#N
Barrier: 19.1 kcal/mol

Reactant: C=CC=C.CS(=O)/C=C/C#N
Product: CS(=O)/C=C/C1=NCC=CC1
Barrier: 30.3 kcal/mol

Reactant: C=CC=C.CS(=O)/C=C/C#N
Product: C=CC1CO[S+](C)[CH-]C1C#N
Barrier: 51.9 kcal/mol

Reactant: C=CC=C.CS(=O)/C=C/C#N
Product: C=CCCO[S+]([CH2-])/C=C/C#N
Barrier: 68.1 kcal/mol

* * *

Reactant: CS.CS/C=C\C#N
Product: CSC(CC#N)SC
Barrier: 41.6 kcal/mol